Computed reactions and barriers (gas phase, no zero-point energy; reactants and products apart; ±0.8 kcal/mol)

C[C@@H]1NO[C@@H]1C.[O-]C1=[C:2]=[NH+:1]NC1>>C[C@@H]1NO[C@@H]1C.O=C1CN[N:1]=[CH:2]1
broken N1–H3; formed C2–H3
reaction energy -42.6 kcal/mol, barrier 22.8 kcal/mol